Computed reactions and their energies (gas phase, no zero-point energy; reactants and products apart; ±0.03 eV)

# ClC1(Cl)NN1.O=CON=S
→ O=CO.S=NN1NC1(Cl)Cl: ΔE -0.80 eV